Calculated start, saddle point and product (gas phase, electronic energies; ±0.4 kcal/mol)

C=CC(P)OC → C/C=C/P.C=O (loss of formaldehyde)

Reactant (Å):
C -2.2 0.3 -0.4
C -1.1 -0.5 -0.1
C 0.1 0.1 0.6
P 0.1 -0.6 2.4
O 1.3 -0.3 -0.1
C 1.4 0.4 -1.3
H -3.0 -0.1 -0.9
H -2.2 1.3 -0.2
H -1.1 -1.5 -0.3
H 0.0 1.1 0.7
H 1.5 -0.3 2.6
H 0.4 -2.0 2.0
H 0.6 0.2 -2.0
H 1.4 1.5 -1.1
H 2.4 0.1 -1.7

Transition state (Å), 46.7 kcal/mol above it:
C -1.4 0.3 -1.0
C -1.1 -0.5 0.2
C -0.3 0.1 1.1
P 0.2 -0.8 2.6
O 1.4 0.1 0.0
C 1.2 0.5 -1.2
H -2.0 -0.2 -1.8
H -1.6 1.3 -0.8
H -1.2 -1.6 0.1
H -0.3 1.1 1.2
H 1.6 -0.4 2.6
H 0.5 -2.1 2.0
H -0.1 0.4 -1.4
H 1.3 1.6 -1.4
H 1.5 -0.1 -2.0

Product (Å), at 3.5 kcal/mol:
C -1.6 0.4 -1.3
C -1.0 -0.4 -0.1
C -0.6 0.1 1.0
P -0.1 -0.8 2.5
O 2.9 0.1 0.3
C 2.1 0.3 -0.6
H -2.6 0.1 -1.5
H -1.6 1.5 -1.0
H -0.9 -1.5 -0.3
H -0.7 1.2 1.2
H 1.3 -0.4 2.4
H 0.1 -2.0 1.8
H -1.0 0.2 -2.2
H 1.6 1.3 -0.7
H 1.7 -0.5 -1.3

Changing bonds at start, saddle and product (Å; atoms numbered as listed): C3–O5 1.42, 1.96, 3.61; C6–H13 1.09, 1.31, 3.43; C1–H13 3.20, 1.42, 1.09